Calculated reaction energies (gas phase, electronic energies; reactants and products apart)

Reactions of O=C(O)Br
1. Br.O=C=O; ΔE -13.5 ± 0.4 kcal/mol  (loss of hydrogen bromide)

* * *

Reactions of C1=NSN2CC=12.CCC(=S)OO
1. CCC1(OO)SCc2nsnc21; ΔE -139.8 ± 0.8 kcal/mol
2. CC=C=S.OOCc1cnsn1; ΔE -93.9 ± 0.9 kcal/mol

* * *

Reactions of CSC#CCN.S=C1SC12CS2
1. CSC(=C=CN)S[C@H]1S[C@]12CS2; ΔE -26.8 ± 0.8 kcal/mol  (addition)
2. CSC1=C(CN)SC(=S)C12CS2; ΔE -76.2 ± 0.8 kcal/mol

* * *

Reactions of CCOC(=N)N.NSCCC=O
1. CCOC(=N)NC(O)CCSN; ΔE -14.1 ± 0.8 kcal/mol  (addition)
2. CCO/C(N)=N\C(O)CCSN; ΔE -6.8 ± 0.8 kcal/mol  (addition)